[1,4] hydrogen shift, calculated barrier and reaction energy (gas phase, no zero-point energy; closed-shell steps only)

(barrier, reaction energy; kJ/mol)
- CC/C(C)=N\N → C/C=C(/C)[N-][NH3+]: 215 ± 2, +192 ± 2
- O=NC1=C=NCCC1 → O[N-]C1=CCC[N+]#C1: 117 ± 9, +49 ± 9
- C=C(OC)C(=N)[SiH3] → C/[O+]=C(\C)C(=N)[SiH2-]: 247 ± 3, +178 ± 9
- CNC#CN(N)C=O → C=[NH+]/[C-]=C/N(N)C=O: 203 ± 2, +81 ± 2
- CSC/C(=C\N(C)O)CO → CSCC(/C=[N+](/C)[O-])CO: 141 ± 3, -23 ± 3
- COC/[O+]=C(C)/C=C/CCO → [CH2+]/C(=C\CCCO)OCOC: 269 ± 2, +153 ± 2